Computed reactions, easiest found (gas phase, no zero-point energy; from a machine-learned potential, ±3 kJ/mol)

reaction, barrier, reaction energy (kJ/mol)
CCO/C=C/C(C#N)=C/N >> CCO[C@@H]1C=C(C#N)[C@H]1N  162  +81
CCO/C=C/C(C#N)=C/N >> CCO/C=C/C(=C=N)C=N  237  +118
CCO/C=C/C(C#N)=C/N >> [C-]#[N+]C(=C\N)/C=C/OCC  242  +96